Calculated relative energies of isomers, kJ/mol (gas phase, electronic energies; best shapes found; ±3 kJ/mol)

isomer,energy
C=C=CC(=C(C)C)C(C)F,0
C=C=C[C@@H](C(=C)C)[C@@H](C)F,10
C=C(C)[C@@]1([C@@H](C)F)C=C1C,67

---

isomer,energy
CC1=NC(C)(N)ON=C1,0
C=C1C=NOC(C)(N)N1,12
CC1=N[C@@]2(C)N[C@@H]1NO2,51
CC(=C/N=O)/N=C(/C)N,66
CC(=N)/N=C(/C)CN=O,113
C=C(N)/N=C(/C)CN=O,137